Isomers, calculated energies in kcal/mol (gas phase, no zero-point energy; best shapes found; from a machine-learned potential)

CCC1=CCOC1=O < CCc1ccoc1O < CCC(=C=O)CC=O < CCC(=C=O)/C=C\O < C=CC1(CC)OC1=O
0.0, 16.0 ± 0.3, 28.7 ± 0.3, 34.0 ± 0.3, 36.6 ± 0.3

---

O=C(CP)CCl < ClCC1CPO1 < O/C(=C/P)CCl < C=C(CCl)OP < O/C(=C/Cl)CP < OC1(CCl)CP1 < PCC1(Cl)CO1
0.0, 0.2 ± 0.4, 8.1 ± 0.4, 8.2 ± 0.4, 10.2 ± 0.4, 11.4 ± 0.4, 24.0 ± 0.4

---

CC(=O)C(O)(CCl)C(=S)C=O < C[C@]1(O)O[C@@]1(CCl)C(=S)C=O < CC(=O)C1(CCl)OOCC1=S < C=C1O[C@]2(S)COO[C@]12CCl < C[C@]1(O)SC2=COO[C@]21CCl
0.0, 16.3 ± 0.8, 55.9 ± 0.8, 75.5 ± 0.8, 77.1 ± 0.8

---

NC1CSC=C1F < C/C(N)=C(/F)C=S < CC(=N)/C(F)=C/S < C=C(N)/C(F)=C\S < CC1(N)SC=C1F
0.0, 1.7 ± 0.5, 3.9 ± 0.5, 12.2 ± 0.5, 13.6 ± 0.5

---

C=CC1=CC(=C)CCN1C < C=C=C1CC(=C)CCN1C < C=C(CC#CC)C/C=N/C < C=C1C[C@]23CCN(C)[C@]12C3
0.0, 18.2 ± 0.7, 27.5 ± 0.7, 36.6 ± 0.7

---

C=C=N[Si]1(Cl)OCCP(N)O1 < C=C=N[Si]1(ON)OCCP1Cl < C=C=N[Si]1(Cl)OCCP1ON < C=C=N[Si](O)(Cl)P(C=C)ON
0.0, 84.2 ± 0.8, 91.1 ± 0.8, 96.4 ± 0.8

---

C=C1CN(C)C(Cl)C1=O < C=NC(Cl)C(=O)C(=C)C < C=C/C(=C\Cl)OCN=C < C=C=C1OCN(C)C1Cl
0.0, 12.8 ± 0.6, 33.3 ± 0.6, 35.4 ± 0.6

---

CC1=NC(SS)CC(=O)C1 < C=C1CC(=O)CC(SS)N1 < CC1CC(=O)CC2N1S2=S < C=C=NC(CC(=C)O)SS
0.0, 3.4 ± 0.7, 23.3 ± 0.7, 41.3 ± 0.7

---

C=CC(=N)C(Br)/N=C/C < C=CC(=C\Br)/N=N/CC < C=CC1=NN(CC)C1Br < C/C=C1/N=[N+](CC)[C-]1Br
0.0, 24.1 ± 0.6, 26.8 ± 0.6, 51.7 ± 0.6

---

CN(C)CC(=C=O)[SiH2]C=N < CC(=C=O)[SiH2]/C=N\N(C)C < C=C1[SiH2]C(NN(C)C)C1=O
0.0, 12.4 ± 0.7, 26.8 ± 0.7